Calculated start, saddle point and product (gas phase, electronic energies; ±0.8 kcal/mol)

C=CCCNC(C)SC → C=CCCNC=C.CS (loss of methanethiol)

Start (Å)
C -1.836 -2.340 2.924
C -1.149 -1.215 2.737
C -0.089 -1.035 1.697
C -0.443 0.061 0.701
N 0.628 0.218 -0.272
C 0.369 1.208 -1.301
C 0.354 2.656 -0.824
S 1.626 1.090 -2.601
C 1.302 -0.588 -3.170
H -1.648 -3.217 2.320
H -2.599 -2.415 3.687
H -1.365 -0.354 3.362
H 0.077 -1.970 1.160
H 0.856 -0.768 2.181
H -1.349 -0.221 0.159
H -0.675 0.983 1.251
H 1.501 0.442 0.193
H -0.597 0.958 -1.748
H -0.383 2.792 -0.033
H 1.334 2.933 -0.435
H 0.106 3.330 -1.643
H 0.349 -0.639 -3.692
H 2.102 -0.855 -3.856
H 1.304 -1.265 -2.320

Saddle point (Å), 69 kcal/mol above the start
C -2.491 -2.867 2.129
C -1.922 -1.671 2.274
C -0.724 -1.195 1.512
C -1.089 -0.051 0.575
N 0.096 0.601 0.038
C -0.083 1.555 -0.960
C 0.661 2.840 -0.878
S 3.571 1.297 -2.503
C 2.839 -0.333 -2.401
H -2.091 -3.599 1.438
H -3.367 -3.144 2.696
H -2.356 -0.963 2.974
H -0.281 -2.014 0.944
H 0.034 -0.841 2.217
H -1.671 -0.436 -0.262
H -1.730 0.668 1.104
H 0.732 0.901 0.762
H -0.983 1.459 -1.546
H 0.252 3.507 -0.107
H 1.713 2.673 -0.634
H 0.625 3.372 -1.827
H 1.924 -0.236 -1.813
H 2.603 -0.727 -3.384
H 3.512 -1.004 -1.871

Product (Å), 18 kcal/mol from the start
C -1.495 -3.143 1.861
C -1.319 -1.865 2.196
C -0.262 -0.981 1.613
C -0.865 0.195 0.858
N 0.182 1.055 0.336
C -0.171 2.043 -0.569
C 0.444 3.220 -0.730
S 2.800 0.459 -2.433
C 1.311 -0.562 -2.532
H -0.851 -3.624 1.137
H -2.279 -3.739 2.304
H -1.982 -1.414 2.928
H 0.380 -1.551 0.942
H 0.372 -0.591 2.415
H -1.447 -0.177 0.011
H -1.560 0.736 1.512
H 0.833 1.368 1.040
H -0.989 1.760 -1.221
H 1.255 3.529 -0.086
H 2.203 1.531 -1.897
H 0.140 3.884 -1.524
H 0.552 -0.083 -3.144
H 1.604 -1.496 -3.006
H 0.920 -0.761 -1.538

Bond lengths, start to saddle to product (Å; atoms in order): C6-S8 1.81, 3.97, 3.85; C7-H20 1.09, 1.09, 2.70; S8-H20 2.86, 2.97, 1.34


C=C/C=C/C(CC)SC → C=CC/C=C/CC.C=S

Start (Å)
C 1.968 -2.481 1.169
C 0.705 -2.545 0.735
C 0.004 -1.451 0.057
C 0.197 -0.153 0.320
C -0.457 0.962 -0.421
C -1.099 1.992 0.506
C -2.230 1.398 1.333
S 0.791 1.836 -1.425
C 1.171 0.550 -2.625
H 2.572 -1.597 1.007
H 2.424 -3.312 1.687
H 0.149 -3.466 0.873
H -0.732 -1.727 -0.692
H 0.893 0.140 1.100
H -1.210 0.564 -1.105
H -0.327 2.401 1.164
H -1.470 2.820 -0.100
H -2.684 2.156 1.969
H -3.008 0.989 0.687
H -1.870 0.590 1.970
H 1.507 -0.357 -2.128
H 0.303 0.335 -3.246
H 1.971 0.933 -3.254

Saddle point (Å), 45 kcal/mol above the start
C 2.368 -2.166 0.435
C 1.128 -2.421 0.013
C 0.194 -1.370 -0.472
C -0.082 -0.243 0.360
C -0.917 0.761 -0.072
C -1.220 1.971 0.761
C -2.389 1.717 1.709
S 0.630 1.658 -1.612
C 1.187 0.287 -2.382
H 2.767 -1.160 0.428
H 3.011 -2.956 0.794
H 0.767 -3.442 0.009
H -0.669 -1.750 -1.015
H 0.586 -0.041 1.191
H -1.643 0.516 -0.842
H -0.329 2.248 1.326
H -1.453 2.810 0.103
H -2.628 2.613 2.280
H -3.282 1.420 1.159
H -2.149 0.918 2.411
H 0.767 -0.759 -1.425
H 0.681 -0.074 -3.271
H 2.242 0.042 -2.306

Product (Å), 28 kcal/mol from the start
C 2.249 -2.911 0.427
C 1.016 -2.408 0.394
C 0.581 -1.290 -0.509
C 0.138 -0.085 0.266
C -1.073 0.467 0.182
C -1.508 1.678 0.944
C -2.697 1.392 1.858
S 0.815 2.327 -1.929
C 1.624 1.593 -3.108
H 3.024 -2.536 -0.229
H 2.516 -3.708 1.106
H 0.262 -2.798 1.068
H -0.241 -1.623 -1.147
H 0.877 0.360 0.927
H -1.809 0.018 -0.482
H -0.668 2.054 1.529
H -1.780 2.465 0.236
H -3.020 2.292 2.376
H -3.545 1.011 1.285
H -2.435 0.642 2.603
H 1.416 -1.020 -1.163
H 1.143 1.304 -4.037
H 2.679 1.352 -3.016

Bond lengths, start to saddle to product (Å; atoms in order): C5-S8 1.82, 2.36, 3.39; C9-H21 1.09, 1.48, 3.26; C3-H21 2.87, 1.27, 1.09


O=[N+]([O-])Nc1ccc(C2CC2)cc1 → [O-]/[N+](O)=N\c1ccc(C2CC2)cc1 ([1,3] hydrogen shift)

Start (Å)
C 1.209 0.664 1.079
C 1.927 0.044 0.060
C 1.296 -0.311 -1.126
C -0.058 -0.045 -1.296
C -0.800 0.552 -0.279
C -0.146 0.897 0.906
N 3.325 -0.175 0.188
N 3.788 -1.061 1.164
O 3.115 -1.211 2.161
O 4.872 -1.563 0.927
C -2.251 0.845 -0.450
C -3.171 -0.192 -1.028
C -3.259 0.162 0.432
H 1.707 0.943 1.993
H 1.859 -0.797 -1.912
H -0.546 -0.319 -2.221
H -0.712 1.361 1.703
H 3.827 -0.390 -0.661
H -2.477 1.871 -0.708
H -3.963 0.138 -1.681
H -2.740 -1.150 -1.277
H -2.880 -0.560 1.139
H -4.110 0.733 0.768

Saddle point (Å), 36 kcal/mol above the start
C 1.097 0.289 1.154
C 1.837 -0.196 0.076
C 1.244 -0.326 -1.181
C -0.085 0.021 -1.356
C -0.847 0.504 -0.291
C -0.235 0.631 0.953
N 3.186 -0.573 0.145
N 3.894 -0.676 1.244
O 3.607 -0.486 2.398
O 5.076 -1.061 0.800
C -2.273 0.895 -0.484
C -3.238 -0.072 -1.109
C -3.344 0.257 0.356
H 1.548 0.391 2.127
H 1.832 -0.704 -2.006
H -0.543 -0.088 -2.330
H -0.814 1.002 1.789
H 4.340 -0.952 -0.274
H -2.428 1.938 -0.729
H -3.991 0.318 -1.774
H -2.857 -1.048 -1.370
H -3.029 -0.503 1.056
H -4.168 0.871 0.682

Product (Å), 7 kcal/mol from the start
C 1.083 0.258 1.125
C 1.811 -0.203 0.023
C 1.180 -0.305 -1.223
C -0.152 0.039 -1.367
C -0.891 0.502 -0.277
C -0.253 0.605 0.956
N 3.168 -0.589 -0.019
N 3.832 -0.633 1.054
O 3.558 -0.406 2.217
O 5.151 -1.028 0.846
C -2.317 0.902 -0.436
C -3.304 -0.055 -1.043
C -3.375 0.270 0.425
H 1.545 0.344 2.092
H 1.758 -0.662 -2.063
H -0.629 -0.053 -2.333
H -0.815 0.958 1.811
H 5.177 -1.158 -0.113
H -2.470 1.947 -0.674
H -4.070 0.345 -1.691
H -2.937 -1.033 -1.317
H -3.052 -0.496 1.114
H -4.187 0.888 0.773

Changing bonds at start, saddle and product (Å; atoms numbered as listed): N7-H18 1.01, 1.28, 2.09; O10-H18 2.23, 1.31, 0.97